Lowest calculated barriers found (gas phase, electronic energies; relative to separate molecules; from a machine-learned potential)

reaction, reaction energy, barrier (kcal/mol)
CC(=O)O.O=CC1=CC(=O)C=CC1=O -> CC(=O)OC1(C=O)CC(=O)C=CC1=O | -6 ± 1 | 38 ± 1
N.N#CCC1=CC(=O)C=CC1=O -> N#CCC1=CC(=O)C=CC1(N)O | -4 ± 1 | 33 ± 1
N.N#CCC1=CC(=O)C=CC1=O -> N#CCC1=CC(=O)CC(N)C1=O | -12 ± 1 | 46 ± 1
N.N#CCC1=CC(=O)C=CC1=O -> N#CCC1(N)CC(=O)C=CC1=O | -11 ± 1 | 47 ± 1
N.N#CCC1=CC(=O)C=CC1=O -> N#CCC1(N)C=C(O)C=CC1=O | -3 ± 1 | 64 ± 1
N.N#CCC1=CC(=O)C=CC1=O -> N#CC/C(=C/N)C(=O)CC=C=O | 6 ± 1 | 82 ± 2
CS(=O)(=O)C1=CC(=O)C=CC1=O.N -> CS(=O)(=O)C1=CC(N)(O)C=CC1=O | -7 ± 1 | 33 ± 1
CS(=O)(=O)C1=CC(=O)C=CC1=O.N -> CS(N)(=O)(O)C1=CC(=O)C=CC1=O | 49 ± 1 | 54 ± 1